Easiest reactions found, calculated (gas phase, electronic energies; reactants and products apart; closed-shell steps only)

**Nc1ccc(C(Br)CC(=O)O)cc1**

| product | barrier (kJ/mol) | reaction energy (kJ/mol) |
|---|---|---|
| NC1=C[C@H]2OC(=O)C[C@H](Br)[C@@H]2C=C1 | 273 ± 4 | 129 ± 4 |
| Nc1ccc(C(Br)C=C=O)cc1.O | 331 ± 4 | 162 ± 4 |
| N=C1C=CC(C(Br)CC(=O)O)=CC1 | 340 ± 4 | 113 ± 4 |
| NC1=CC2C(=C(Br)CC2(O)O)C=C1 | 442 ± 4 | 152 ± 4 |
| C=C(Br)c1ccc(N)cc1.O=CO | 449 ± 9 | 121 ± 4 |

**CC(Br)C=O**

| product | barrier (kJ/mol) | reaction energy (kJ/mol) |
|---|---|---|
| C[C@H]1O[C@@H]1Br | 240 ± 2 | 88 ± 1 |
| Br.C=CC=O | 244 ± 2 | 81 ± 2 |
| C/C=C/OBr | 251 ± 9 | 183 ± 2 |
| Br.CC=C=O | 258 ± 9 | 83 ± 2 |
| CCC(=O)Br | 296 ± 2 | -48 ± 1 |
| C/C(Br)=C\O | 302 ± 1 | 38 ± 1 |
| O=CCCBr | 310 ± 2 | 6 ± 1 |
| C=CBr.C=O | 355 ± 2 | 144 ± 1 |

**CCC(Br)CS(C)(=O)=O**

| product | barrier (kJ/mol) | reaction energy (kJ/mol) |
|---|---|---|
| Br.C/C=C/CS(C)(=O)=O | 239 ± 3 | 78 ± 3 |
| CCC(Br)C=S(C)(=O)O | 245 ± 3 | 176 ± 3 |
| C=S(=O)(O)CC(Br)CC | 275 ± 3 | 193 ± 3 |
| Br.CC/C=C/S(C)(=O)=O | 278 ± 3 | 89 ± 3 |
| CC1C(Br)CS1(C)(=O)O | 335 ± 3 | 248 ± 3 |
| C/C=C\Br.C=S(C)(=O)O | 380 ± 3 | 295 ± 3 |
| C/C=C/Br.C=S(C)(=O)O | 381 ± 3 | 297 ± 3 |

**OCC(Br)Cc1ccccc1**

| product | barrier (kJ/mol) | reaction energy (kJ/mol) |
|---|---|---|
| Br.O/C=C\Cc1ccccc1 | 234 ± 3 | 84 ± 3 |
| Br[C@H]1CO[C@]2(C=CC=CC2)C1 | 301 ± 3 | 115 ± 3 |
| Br[C@H]1CO[C@@H]2C=CC=C[C@H]2C1 | 347 ± 3 | 100 ± 3 |
| Br[C@H]1CO[C@H]2C=CC=C[C@@H]2C1 | 351 ± 4 | 106 ± 3 |
| BrCCc1ccccc1.C=O | 405 ± 3 | 94 ± 3 |
| Br[C@H]1CO[C@@H]2C=CCC(=C2)C1 | 423 ± 3 | 242 ± 3 |

**C=CC=C.COC(=O)C(C)Br**

| product | barrier (kJ/mol) | reaction energy (kJ/mol) |
|---|---|---|
| CO[C@]1([C@@H](C)Br)CC=CCO1 | 166 ± 3 | -37 ± 3 |
| C=CCCO/C(OC)=C(\C)Br | 219 ± 3 | 70 ± 3 |
| C=C[C@H]1CO[C@](Br)(OC)[C@H]1C | 248 ± 9 | -23 ± 3 |
| COC(=O)C(C)C/C=C\CBr | 255 ± 9 | -103 ± 3 |
| C=CC1CC1.CC(Br)C(=O)O | 322 ± 3 | -5 ± 3 |
| C=C[C@H](CC)OC(=O)[C@@H](C)Br | 342 ± 3 | -100 ± 3 |

**C=CC=C.CC(=O)CCBr**

| product | barrier (kJ/mol) | reaction energy (kJ/mol) |
|---|---|---|
| C=CCCOC(=C)CCBr | 196 ± 3 | 3 ± 3 |
| C=C[C@H](C)[C@H](Br)CC(C)=O | 236 ± 9 | -90 ± 3 |
| C=CCCC(CBr)C(C)=O | 321 ± 3 | -86 ± 3 |